Isomers by computed energy, kJ/mol (gas phase, electronic energies; best shapes found; from a machine-learned potential, ±3 kJ/mol)

O=C(S)O/C(Cl)=C1/COCO1 < OC(=S)O/C(Cl)=C1/COCO1 < O[C@@]12O[C@]1(Cl)[C@@]1(COCO1)S2
0, 34, 123